[R]C1CN=NN1 (retro-[3+2] cycloaddition): calculated barriers against R (gas phase, electronic energies; products apart; closed-shell steps only; lowest routes found; machine-learned potential, ±0.6 kcal/mol)

R = phenyl: c1ccc(C2CN=NN2)cc1 → C=[N+]=[N-].N=Cc1ccccc1

barrier, reaction energy (kcal/mol)
isopropenyl: 41, +23
phenyl: 40, +23
trifluoromethyl: 41, +30
fluoromethyl: 41, +27
methyl: 43, +26
difluoromethyl: 41, +29
isopropyl: 43, +26
fluoro: 41, +24